Calculated reactions (gas phase, electronic energies; relative to separate molecules; closed-shell steps only)

From CCC1(C)CC1=C=O

| product | barrier (eV) | kind |
|---|---|---|
| C/C=C(/C)CC#CO | 2.40 ± 0.01 |  |
| C=C(CC)CC=C=O | 2.65 ± 0.01 |  |
| C/C=C(/C)CC=C=O | 2.67 ± 0.01 |  |
| C=C.CC1=C(C=O)C1 | 3.21 ± 0.01 | loss of ethylene |

From C=N/C(CC(C)C)=C(\C)NC

| product | barrier (eV) | kind |
|---|---|---|
| CNC1(C)CN=C1CC(C)C | 1.54 ± 0.03 | ring closure (ring of 4) |

From C=C(N)C#CCl.O=C1[C@H](O)[C@H]1O

| product | barrier (eV) | kind |
|---|---|---|
| CC(N)=C=C(Cl)[C@]1(O)C(=O)[C@@H]1O | 1.90 ± 0.10 | addition |

From NCON=S.O/N=c1\ccnns1

| product | barrier (eV) | kind |
|---|---|---|
| NCONSC1(N=O)C=CN=NS1 | 1.05 ± 0.04 | addition |
| N#SO/N=c1\ccnns1.NCO | 1.15 ± 0.04 |  |
| NCO/N=[SH]/O/N=c1\ccnns1 | 1.46 ± 0.10 | addition |